Partners for CC(C)(C)/C=C/O: lowest computed barriers found (electronic energies, gas phase; reactants and products apart; machine-learned potential, ±0.6 kcal/mol)

| partner | products | barrier (kcal/mol) | reaction energy (kcal/mol) |
|---|---|---|---|
| ozone | CC(C)(C)[C@H]1OOO[C@@H]1O | 0.4 | -62.8 |
| phenol | CC(C)(C)[C@H](CO)[C@H]1C=CC=CC1=O | 41.0 | 0.2 |
| hydrogen chloride | CC(C)(C)CC(O)Cl | 24.8 | -18.5 |
| formaldehyde oxide | CC(C)(C)/C=C/OCOO | -1.9 | -48.3 |
| hydroxyborane | BO/C=C/C(C)(C)C.O | 13.2 | 1.2 |
| hydrogen fluoride | CC(C)(C)CC(O)F | 38.0 | -18.7 |